Calculated start, saddle point and product (gas phase, no zero-point energy; from a machine-learned potential, ±0.03 eV)

C=C(F)[C@@]1(S)OCC[C@H]1C → C=C(F)C(=S)C(C)CCO

21
reactant, positions in Å
C -1.49 -2.31 0.30
C -1.14 -1.10 -0.12
F -2.09 -0.15 -0.25
C 0.21 -0.54 -0.48
S 1.52 -1.80 -0.43
O 0.09 0.03 -1.77
C 0.56 1.38 -1.74
C 0.30 1.85 -0.32
C 0.66 0.61 0.48
C 0.10 0.54 1.89
H -0.75 -3.08 0.43
H -2.53 -2.51 0.52
H 0.94 -2.63 -1.31
H 0.01 1.93 -2.51
H 1.63 1.41 -1.98
H -0.76 2.09 -0.19
H 0.90 2.71 -0.04
H 1.75 0.55 0.53
H 0.51 1.35 2.49
H -0.98 0.63 1.88
H 0.36 -0.41 2.36

21
transition state, 1.50 eV above the reactant
C -1.62 -2.34 0.43
C -1.19 -1.15 0.05
F -2.08 -0.13 -0.09
C 0.21 -0.72 -0.24
S 1.42 -2.03 -0.44
O 0.19 -0.25 -1.73
C 0.65 1.13 -1.79
C 0.31 1.70 -0.43
C 0.67 0.54 0.51
C 0.11 0.67 1.92
H -0.91 -3.14 0.52
H -2.67 -2.50 0.65
H 1.02 -1.07 -1.82
H 0.14 1.60 -2.63
H 1.73 1.12 -1.97
H -0.75 1.93 -0.37
H 0.89 2.59 -0.22
H 1.75 0.47 0.56
H 0.55 1.54 2.41
H -0.97 0.78 1.91
H 0.37 -0.21 2.51

21
product, 0.35 eV relative to the reactant
C -1.62 -2.56 0.22
C -1.10 -1.33 0.28
F -1.95 -0.28 0.31
C 0.33 -0.97 0.34
S 1.49 -2.10 0.16
O -0.15 0.06 -2.27
C 0.71 1.10 -1.83
C 0.27 1.48 -0.43
C 0.70 0.47 0.65
C 0.19 0.89 2.03
H -0.96 -3.41 0.20
H -2.69 -2.69 0.18
H 0.25 -0.38 -3.02
H 0.63 1.96 -2.49
H 1.75 0.76 -1.82
H -0.81 1.62 -0.42
H 0.73 2.44 -0.17
H 1.79 0.47 0.67
H 0.56 1.89 2.26
H -0.89 0.91 2.07
H 0.56 0.21 2.80

Changing bonds at start, saddle and product (Å; atoms numbered as listed): C4–O6 1.41, 1.56, 2.85; S5–H13 1.34, 1.72, 3.82; O6–H13 2.84, 1.16, 0.96


CC1=CCC[Si@]1(C)[C@@H](C)O → CC1=[Si](C)CCC1.CC=O (loss of acetaldehyde)

26
reactant, positions in Å
C 1.17 1.86 1.16
C 0.58 0.48 1.10
C 0.94 -0.51 1.94
C 0.30 -1.87 1.81
C -0.90 -1.81 0.84
Si -0.69 -0.19 -0.08
C -2.23 0.84 -0.27
C 0.12 -0.46 -1.77
C 0.39 0.81 -2.56
O 1.32 -1.23 -1.61
H 1.70 2.11 0.24
H 0.39 2.62 1.29
H 1.88 1.96 1.99
H 1.70 -0.36 2.70
H 0.00 -2.23 2.80
H 1.05 -2.58 1.45
H -1.84 -1.80 1.40
H -0.92 -2.68 0.19
H -2.94 0.38 -0.95
H -2.73 0.98 0.69
H -2.00 1.83 -0.66
H -0.54 -1.11 -2.37
H -0.54 1.35 -2.77
H 1.05 1.49 -2.01
H 0.86 0.58 -3.51
H 1.82 -0.84 -0.88

26
transition state, 2.27 eV above the reactant
C 1.07 1.88 1.09
C 0.44 0.53 1.06
C 1.24 -0.66 1.28
C 0.37 -1.88 1.63
C -0.92 -1.87 0.76
Si -0.91 -0.13 0.08
C -2.46 0.79 -0.38
C 0.29 -0.40 -1.59
C 0.57 0.91 -2.31
O 1.29 -1.18 -1.33
H 1.90 1.93 0.38
H 0.37 2.68 0.85
H 1.49 2.08 2.08
H 2.13 -0.52 1.90
H 0.11 -1.83 2.68
H 0.94 -2.80 1.47
H -1.80 -2.13 1.34
H -0.83 -2.58 -0.06
H -2.93 0.33 -1.25
H -3.18 0.79 0.44
H -2.23 1.83 -0.63
H -0.59 -0.94 -2.03
H -0.33 1.51 -2.43
H 1.31 1.49 -1.77
H 0.98 0.69 -3.30
H 1.63 -0.89 0.19

26
product, 1.67 eV relative to the reactant
C 0.81 2.04 0.88
C 0.24 0.66 0.95
C 1.14 -0.48 1.38
C 0.30 -1.72 1.75
C -0.97 -1.83 0.88
Si -1.31 -0.01 0.61
C -2.83 0.75 -0.14
C 0.66 -0.72 -2.13
C 1.29 0.59 -2.51
O 1.27 -1.68 -1.72
H 1.67 2.06 0.20
H 0.09 2.78 0.53
H 1.18 2.36 1.85
H 1.76 -0.18 2.23
H -0.01 -1.61 2.79
H 0.90 -2.62 1.68
H -1.76 -2.39 1.38
H -0.75 -2.33 -0.07
H -3.03 0.34 -1.13
H -3.71 0.57 0.48
H -2.70 1.83 -0.23
H -0.43 -0.78 -2.27
H 0.79 1.40 -1.98
H 2.35 0.58 -2.27
H 1.15 0.75 -3.58
H 1.83 -0.73 0.57

Changing bonds at start, saddle and product (Å; atoms numbered as listed): Si6–C8 1.89, 2.08, 3.44; O10–H26 0.96, 1.57, 2.54; C3–H26 2.97, 1.18, 1.10


C=C=C(C#N)CBr → C=C(Br)C(=C)C#N ([1,3] shift of a group)

11
reactant, positions in Å
C -2.01 1.04 0.03
C -0.89 0.39 0.15
C 0.26 -0.24 0.26
C 0.48 -1.14 1.36
N 0.70 -1.87 2.24
C 1.37 -0.06 -0.72
Br 1.61 -1.66 -1.81
H -2.15 2.01 0.48
H -2.83 0.61 -0.53
H 1.15 0.75 -1.41
H 2.32 0.11 -0.23

11
transition state, 2.08 eV above the reactant
C -1.96 0.57 -0.41
C -0.76 0.16 -0.13
C 0.46 0.01 0.49
C 0.53 -0.76 1.70
N 0.61 -1.35 2.69
C 1.59 0.24 -0.28
Br 0.36 -1.26 -2.13
H -2.35 1.42 0.14
H -2.58 0.10 -1.15
H 1.55 0.93 -1.11
H 2.55 -0.13 0.04

11
product, -0.64 eV relative to the reactant
C -1.85 -0.32 -0.19
C -0.61 -0.14 -0.68
C 0.57 0.10 0.16
C 0.33 0.14 1.58
N 0.11 0.17 2.71
C 1.82 0.28 -0.29
Br -0.34 -0.21 -2.55
H -2.01 -0.29 0.88
H -2.69 -0.50 -0.84
H 2.04 0.25 -1.34
H 2.63 0.45 0.41

Bond lengths, start to saddle to product (Å; atoms in order): C6–Br7 1.95, 2.68, 3.16; C2–Br7 3.78, 2.69, 1.89